Lowest calculated barriers found (electronic energies, gas phase; reactants and products apart; machine-learned potential)

Reactions of CN[C@]12O[C@@]1(C)[SiH2]2

| product | barrier (kcal/mol) | reaction energy (kcal/mol) | kind |
|---|---|---|---|
| CNC(=[SiH2])C(C)=O | 12.3 ± 0.5 | -36.4 ± 0.5 |  |
| C=C1[SiH2]C1(O)NC | 58.8 ± 0.5 | -10.1 ± 0.5 |  |

Reactions of CS[C@]1(Cl)N2CO[C@@]21N

| product | barrier (kcal/mol) | reaction energy (kcal/mol) | kind |
|---|---|---|---|
| C=NC(Cl)(SC)C(N)=O | 1.6 ± 0.6 | -47.6 ± 0.6 |  |
| C=O.CSC1(Cl)N=C1N | 44.3 ± 0.6 | 5.8 ± 0.6 | retro-[2+2] cycloaddition |

Reactions of CC1(F)C[Si](C)(C)C1

| product | barrier (kcal/mol) | reaction energy (kcal/mol) | kind |
|---|---|---|---|
| C=C(C)C[Si](C)(C)F | 38.1 ± 0.6 | -44.9 ± 0.6 |  |
| C=C(C)F.C=[Si](C)C | 68.1 ± 0.6 | 51.8 ± 0.6 | retro-[2+2] cycloaddition |

Reactions of C=C1[C@H]2[C@H](F)N12.O=NC1=C(F)C1

| product | barrier (kcal/mol) | reaction energy (kcal/mol) | kind |
|---|---|---|---|
| F[C@H]1[C@H]2N1[C@]21C[C@@]2(F)CC2=NO1 | 7.6 ± 0.9 | -69.7 ± 1.0 | [4+2] cycloaddition |
| [O-]/N=C1/C[C@@]1(F)CC1=[N+]2[C@@H](F)[C@H]12 | 10.9 ± 0.9 | -15.4 ± 2.2 | addition |
| F[C@H]1[C@H]2N1[C@@]21CON=C2C[C@]21F | 22.5 ± 0.9 | -56.7 ± 1.1 | [4+2] cycloaddition |